Computed reactions and their energies (electronic energies, gas phase; products apart; closed-shell steps only; machine-learned potential, ±3 kJ/mol)

N=CC(CCP)C(=N)N

| product | reaction energy (kJ/mol) |
|---|---|
| N.N#CC(C=N)CCP | +45 |
| N=CC(C=N)CCPN | +18 |
| N=C=N.N=CCCCP | +96 |